Calculated start, saddle point and product (gas phase, electronic energies; ±2 kJ/mol)

CC(=O)C(C=N)CP → C[C@H]1OPC[C@H]1C=N

Reactant (Å):
C 0.93 -1.76 0.88
C 0.94 -0.59 -0.05
O 1.87 -0.31 -0.77
C -0.35 0.23 -0.09
C -1.24 -0.43 -1.11
N -2.20 -1.19 -0.75
C -0.09 1.69 -0.47
P 0.78 2.71 0.81
H 1.78 -2.41 0.68
H -0.01 -2.31 0.79
H 0.99 -1.39 1.90
H -0.86 0.15 0.87
H -0.99 -0.24 -2.16
H -2.68 -1.57 -1.56
H 0.52 1.73 -1.37
H -1.03 2.19 -0.69
H 1.80 1.79 1.13
H -0.03 2.33 1.91

Transition state (Å), 285 kJ/mol above it:
C 1.29 -1.55 0.92
C 0.85 -0.25 0.29
O 1.59 0.26 -0.67
C -0.62 0.10 0.07
C -1.17 -0.61 -1.12
N -2.18 -1.38 -1.02
C -0.54 1.63 -0.11
P 1.17 2.13 0.38
H 2.35 -1.50 1.15
H 1.12 -2.36 0.21
H 0.72 -1.75 1.82
H -1.23 -0.16 0.94
H -0.63 -0.44 -2.06
H -2.40 -1.79 -1.93
H -0.70 1.95 -1.14
H -1.27 2.15 0.51
H 1.03 0.66 1.28
H 0.74 3.53 0.43

Product (Å), at -52 kJ/mol:
C 1.24 -1.51 0.54
C 0.74 -0.13 0.89
O 1.68 0.85 0.41
C -0.66 0.23 0.35
C -0.95 -0.38 -0.98
N -1.90 -1.23 -1.10
C -0.68 1.77 0.28
P 1.03 2.22 -0.23
H 2.20 -1.68 1.01
H 1.35 -1.62 -0.54
H 0.53 -2.26 0.89
H -1.41 -0.15 1.04
H -0.33 -0.07 -1.82
H -1.97 -1.54 -2.07
H -1.43 2.15 -0.40
H -0.87 2.18 1.27
H 0.71 -0.02 1.98
H 0.86 1.80 -1.59

Changing bonds at start, saddle and product (Å; atoms numbered as listed): P8–H17 1.41, 1.74, 3.16; C2–H17 2.80, 1.36, 1.09; O3–P8 3.58, 2.18, 1.64